Partners for N#Cc1ccc(C#N)cc1: lowest calculated barriers found (gas phase, no zero-point energy; relative to separate molecules; closed-shell steps only; machine-learned potential, ±3 kJ/mol)

| partner | products | barrier (kJ/mol) | reaction energy (kJ/mol) |
|---|---|---|---|
| methylborane | CBN=Cc1ccc(C#N)cc1 | 21 | -177 |
| 1,3-butadiene | N#Cc1ccc(C2=NCC=CC2)cc1 | 120 | -108 |
| hydrogen bromide | N#Cc1ccc(C(=N)Br)cc1 | 135 | -28 |
| hydrogen chloride | N#Cc1ccc(C(=N)Cl)cc1 | 156 | -24 |
| pyrrole | N#CC1=C[C@@H]2C(C#N)=C[C@H]1[C@H]1C=CN[C@H]12 | 167 | 77 |
| hydrogen fluoride | N#Cc1ccc(C(=N)F)cc1 | 197 | -25 |
| hydrazine | N#Cc1ccc(C(=N)NN)cc1 | 199 | -76 |
| hydrogen sulfide | N#Cc1ccc(C(=N)S)cc1 | 206 | -31 |